Calculated reactions, lowest barriers found (gas phase, electronic energies; reactants and products apart; ±0.8 kcal/mol)

product, barrier, reaction energy (kcal/mol)

From CCN(C)BO.NSC1C=N1
CCN(C)B(N)O.SC1C=N1	45.2	-35.5